Addition, calculated barrier (electronic energies, gas phase; relative to separate molecules; closed-shell steps only)

barrier in kcal/mol
- BC.C#CCN=C=S → C=C(BC)CN=C=S: -1 ± 1
- CN.S=C=NCc1cccs1 → C[NH2+]/C([S-])=N/Cc1cccs1: 10 ± 1
- C#CC#CC=S.O=NC1=C(F)C1 → O=[N+]=C1CC1(F)C=C=C=C=C[S-]: 15 ± 2
- C#CCN=C=S.CC(=O)O → C#CCNC(=S)OC(C)=O: 17 ± 1
- CS(=O)CN=C=S.O → C[S+](O)C/N=C(\O)[S-]: 17 ± 1
- Fc1ccc(CN=C=S)cc1.[N-]=[N+]=N → [N-]=[N+]=NC(=S)NCc1ccc(F)cc1: 29 ± 1
- C#CCN=C=S.CS → C#CC/N=C(/S)SC: 30 ± 1
- CS.S=C=NCC1CCC1 → CSC(=S)NCC1CCC1: 34 ± 1
- COC(=O)CN=C=S.CS → COC(=O)CNC(=S)SC: 34 ± 1
- C=P.S=C=NCc1ccco1 → C=PC1CC=C(CN=C=S)O1: 34 ± 1
- C=CO.CC(=O)CCN=C=S → CC(=O)C/C=N\C(=S)CCO: 36 ± 1
- Br.C=CCCN=C=S → S=C=NCCCCBr: 39 ± 1
- FCCN=C=S.c1cc[nH]c1 → FCCNC(=S)n1cccc1: 42 ± 1
- CN=C=S.c1c[nH]cn1 → CNC(=S)C1C=NC=N1: 44 ± 1
- C=CO.FCN=C=S → CC(O)C(=S)/N=C/F: 44 ± 1
- CC#CCN=C=S.P → CC#CCNC(P)=S: 52 ± 1
- C=C/C=C/OC.FC(F)(F)OCN=C=S → COC=C=CCS/C=N\COC(F)(F)F: 54 ± 1
- C#N.FC(F)(F)CN=C=S → C=NC(=S)/N=C/C(F)(F)F: 55 ± 1
- C1=CCC=C1.NCN=C=S → S=C=NCNC1CC=CC1: 55 ± 1
- C#N.S=C=NCCc1ccccc1 → C=NC1C=CC=C/C1=C/CN=C=S: 57 ± 1
- S=C=NCC1CC1.c1ccoc1 → S=C=NC[C@H]1C[C@H]1[C@H]1C=CCO1: 70 ± 1
- COCN=C=S.CP(C)C → COCNC(=S)CP(C)C: 79 ± 1
- CC(C)=N[SiH3].SC1=CCSC1 → C/C(CC1(S)CCSC1)=N/[SiH3]: 84 ± 1
- C=COC.S=C=NCC1CCC1 → COCCC1(CN=C=S)CCC1: 94 ± 1
- CO.S=C=NCc1ccco1 → OCC1C=C(CN=C=S)OC1: 111 ± 1